Computed reactions, easiest found (gas phase, no zero-point energy; products apart; closed-shell steps only; ±3 kJ/mol)

CC1=C=CCCS1

| product | barrier (kJ/mol) | reaction energy (kJ/mol) | kind |
|---|---|---|---|
| C=CC#CC.C=S | 161 | 110 | retro-[4+2] cycloaddition |
| C#CC(C)=S.C=C | 186 | 107 | retro-[4+2] cycloaddition |
| CC=C=CCC=S | 256 | 5 |  |

* * *

C=C1CCCCC1BO

| product | barrier (kJ/mol) | reaction energy (kJ/mol) | kind |
|---|---|---|---|
| C=CCC/C(C)=C\BO | 281 | 66 |  |
| B1OC[C@@H]2CCCC[C@@H]12 | 312 | -18 |  |
| C=C1CCCC(BO)C1 | 368 | -4 |  |
| C=C1CCC(BO)CC1 | 425 | 0 |  |
| C#CCCCCCBO | 451 | 139 |  |

* * *

N/C=C1\[C@@H](O)CCO[C@@H]1[SiH3]

| product | barrier (kJ/mol) | reaction energy (kJ/mol) | kind |
|---|---|---|---|
| N=CC1=CCCOC1[SiH3].O | 157 | 24 | loss of water |
| NC/C(=C/[SiH3])C(O)CC=O | 208 | 1 |  |
| NC/C(=C\[SiH3])C(O)CC=O | 224 | -1 |  |
| N/C=C1/C[SiH2]OCCC1O | 242 | -177 |  |
| CCOC([SiH3])/C(C=N)=C/O | 305 | 14 |  |
| C=C[C@H](O)/C(=C\N)[C@H](O)[SiH3] | 334 | 54 |  |
| CCOC([SiH3])/C(C=O)=C/N | 378 | -8 |  |